Computed reactions, easiest found (gas phase, no zero-point energy; reactants and products apart; closed-shell steps only)

From C/C(Br)=C\O.CN(C)/C=N/O
- C/C(Br)=C\O.CN(C)/C=[NH+]/[O-]: activation energy 0.45 ± 0.03 eV; reaction energy 0.86 ± 0.03 eV
- C/C(Br)=C\OC(NO)N(C)C: activation energy 1.06 ± 0.03 eV; reaction energy -0.19 ± 0.03 eV  (addition)


From C=C1C(=N)C1C.C=NC(C)CN
- C/C(CN)=N\CC[C@H]1C(=N)[C@@H]1C: activation energy 1.19 ± 0.04 eV; reaction energy -1.63 ± 0.04 eV  (addition)
- CC1=C(CCNC(C)CN)C1=N: activation energy 1.37 ± 0.04 eV; reaction energy -1.07 ± 0.04 eV  (addition)
- C=N[C@H](CN)CCC1=C(N)[C@H]1C: activation energy 2.59 ± 0.04 eV; reaction energy -0.90 ± 0.04 eV  (addition)


From C[SiH2]S
- C[SiH]=S.[H][H]: activation energy 2.20 ± 0.01 eV; reaction energy 1.26 ± 0.01 eV  (loss of hydrogen)
- C.[SiH2]=S: activation energy 2.46 ± 0.01 eV; reaction energy 1.14 ± 0.01 eV  (loss of methane)
- C=[SiH2].S: activation energy 3.43 ± 0.01 eV; reaction energy 2.92 ± 0.01 eV  (loss of hydrogen sulfide)
- C=[SiH]S.[H][H]: activation energy 3.85 ± 0.01 eV; reaction energy 2.50 ± 0.01 eV  (loss of hydrogen)
- [SiH3]CS: activation energy 4.22 ± 0.01 eV; reaction energy 1.25 ± 0.01 eV
- C1[SiH2]S1.[H][H]: activation energy 4.22 ± 0.09 eV; reaction energy 1.97 ± 0.01 eV  (loss of hydrogen)


From B/C(OC)=C(\Br)OC
- BCO/C=C(/Br)OC: activation energy 3.16 ± 0.02 eV; reaction energy 0.33 ± 0.02 eV


From CCC1CCCCCO1
- C=CCCCC(O)CC: activation energy 3.20 ± 0.02 eV; reaction energy 0.41 ± 0.02 eV
- CCCCCCCC=O: activation energy 3.82 ± 0.09 eV; reaction energy 0.01 ± 0.02 eV
- CCCCCC(=O)CC: activation energy 3.95 ± 0.09 eV; reaction energy -0.32 ± 0.02 eV
- C/C=C/OCCCCC: activation energy 5.07 ± 0.02 eV; reaction energy 0.67 ± 0.02 eV


From C=NOC(=C=O)OCO[SiH3]
- C#N.O=CC(=O)OCO[SiH3]: activation energy 0.36 ± 0.03 eV; reaction energy -2.82 ± 0.03 eV  (loss of hydrogen cyanide)
- O=NCOC#COCO[SiH3]: activation energy 2.64 ± 0.03 eV; reaction energy 1.96 ± 0.03 eV  ([3,3] sigmatropic shift)


From N[SiH2]CCCO
- N[SiH]1CCCO1.[H][H]: activation energy 1.64 ± 0.02 eV; reaction energy -0.60 ± 0.02 eV  (loss of hydrogen)
- CCCO[SiH2]N: activation energy 2.33 ± 0.02 eV; reaction energy -1.13 ± 0.02 eV
- C=CC[SiH2]N.O: activation energy 3.13 ± 0.02 eV; reaction energy 0.56 ± 0.02 eV  (loss of water)
- CCC[SiH](N)O: activation energy 3.31 ± 0.02 eV; reaction energy -1.97 ± 0.02 eV
- CCCO.N=[SiH2]: activation energy 3.72 ± 0.02 eV; reaction energy 2.31 ± 0.02 eV
- C=O.CC[SiH2]N: activation energy 4.11 ± 0.02 eV; reaction energy 0.92 ± 0.02 eV  (loss of formaldehyde)


From OB(O)C[SiH2]Cc1ccccc1
- OB1C[SiH2]C[C@H]2C=CC=C[C@@H]2O1: activation energy 3.51 ± 0.04 eV; reaction energy 1.19 ± 0.04 eV